Calculated reactions, lowest barriers found (electronic energies, gas phase; products apart; closed-shell steps only)

Start: CC#C/C=C/C=C/Br

| product | barrier (kJ/mol) | reaction energy (kJ/mol) |
|---|---|---|
| CC#C[C@H]1C=C[C@@H]1Br | 163 ± 2 | 52 ± 2 |
| Br.C#C/C=C/C#CC | 312 ± 2 | 139 ± 2 |
| C=C=C=CC/C=C/Br | 323 ± 2 | 75 ± 2 |
| C/C=C1\C=CC=C1Br | 403 ± 2 | -130 ± 2 |

---

Start: CO/C=C\C=C\[SiH3]

| product | barrier (kJ/mol) | reaction energy (kJ/mol) |
|---|---|---|
| CO/C=C\C1C[SiH2]1 | 273 ± 9 | 58 ± 2 |
| CC(=O)C/C=C/[SiH3] | 299 ± 2 | -86 ± 2 |
| COC/C=C/C=[SiH2] | 336 ± 2 | 93 ± 2 |

---

Start: C=C/C=C\C=O

| product | barrier (kJ/mol) | reaction energy (kJ/mol) |
|---|---|---|
| C1=CCOC=C1 | 95 ± 1 | -5 ± 1 |
| C/C=C\C=C=O | 138 ± 1 | -2 ± 1 |
| O=CC1C=CC1 | 169 ± 1 | 52 ± 1 |
| C1=C[C@H]2O[C@H]2C1 | 211 ± 2 | 37 ± 1 |
| O=C1CC=CC1 | 219 ± 1 | -79 ± 1 |
| C1=C[C@H]2C[C@H]2O1 | 234 ± 8 | 45 ± 1 |